[1,5] hydrogen shift: 10 computed examples (gas phase, electronic energies; closed-shell steps only; from a machine-learned potential, ±0.03 eV)

barrier, reaction energy in eV
C=C(N)/N=C(/C)CCN>>C=C([NH3+])[N-]/C(C)=C\CN  2.14  +1.49
NCC1=C(O)N=CCC1>>NCC1CC=CN=C1O  1.77  -0.30
C=C=C(C(C)=O)C(C)NC>>C#C/C(=C(/C)O)C(C)NC  2.04  +0.36
C=C=C(C=S)C1CC1>>C#C/C(=C\S)C1CC1  1.38  +0.07
N/N=C1\CCCC=C1CCl>>N=NC1=C(CCl)CCCC1  3.92  +0.29
C=C1OC(Br)/C1=N\C>>C=NC1=C(C)OC1Br  3.38  +0.10
BrC#CN=C1CCCC1>>BrC=C=NC1=CCCC1  2.07  -0.45
C=C/C=C(\O)C(C)(C)S>>C/C=C/C(=O)C(C)(C)S  2.52  -0.38
C/C=C/O/C(N)=N/C#N>>C/C=C/OC(=N)N=C=N  1.88  +0.81
CCC1=NCC=C1>>CCc1ccc[nH]1  1.57  -0.51